Lowest calculated barriers found (electronic energies, gas phase; reactants and products apart; closed-shell steps only; machine-learned potential)

C=C(CN)N1SS1.CC1(C=S)CN1
- CC1(CSC/C(=C\N)N2SS2)CN1: Ea = 21 ± 1 kcal/mol, energy change -26 ± 1 kcal/mol

CC1(Cl)CCCP1
- CC1=PCCC1.Cl: Ea = 45 ± 1 kcal/mol, energy change 14 ± 1 kcal/mol
- CC1=CCCP1.Cl: Ea = 45 ± 1 kcal/mol, energy change 16 ± 1 kcal/mol
- C=C1CCCP1.Cl: Ea = 48 ± 1 kcal/mol, energy change 20 ± 1 kcal/mol

CCC(C)C(=O)OC(=S)Cl
- CCC(C)C(=O)Cl.O=C=S: Ea = 21 ± 1 kcal/mol, energy change -23 ± 1 kcal/mol
- CCC(C)=C=O.O=C(S)Cl: Ea = 27 ± 1 kcal/mol, energy change 19 ± 1 kcal/mol
- C[C@@H]1C(=O)OC(=S)[C@H]1C.Cl: Ea = 61 ± 1 kcal/mol, energy change -11 ± 1 kcal/mol
- CCC(C)=C1OC(S)(Cl)O1: Ea = 71 ± 1 kcal/mol, energy change 30 ± 1 kcal/mol

C#C[C@@H]1C[C@](Cl)(Br)OCO1
- C#CC1C=C(Br)OCO1.Cl: Ea = 39 ± 1 kcal/mol, energy change 17 ± 1 kcal/mol
- C=C=CCC(Cl)(Br)OC=O: Ea = 54 ± 1 kcal/mol, energy change -10 ± 1 kcal/mol
- C#CC(/C=C(/Cl)Br)OCO: Ea = 89 ± 2 kcal/mol, energy change 17 ± 1 kcal/mol
- C#CC[C@@H]1OCO[C@@]1(Cl)Br: Ea = 96 ± 1 kcal/mol, energy change 2 ± 1 kcal/mol

CCC(S)/C(O)=C\Br
- CC[C@@H]1S[C@]1(O)CBr: Ea = 52 ± 1 kcal/mol, energy change -4 ± 1 kcal/mol
- CC.O/C(C=S)=C/Br: Ea = 100 ± 1 kcal/mol, energy change 18 ± 1 kcal/mol
- CCCS.O=C=CBr: Ea = 103 ± 1 kcal/mol, energy change 25 ± 1 kcal/mol

BC(=O)SCC
- CCSC1BO1: Ea = 45 ± 1 kcal/mol, energy change -11 ± 1 kcal/mol
- CCOC1=[S+][BH2-]1: Ea = 52 ± 1 kcal/mol, energy change 3 ± 1 kcal/mol

C/[S+]=C1/C=CC([N+](=O)[O-])O1
- C/[S+]=C1C=C/C(=[N+](/[O-])O)O/1: Ea = 50 ± 1 kcal/mol, energy change -2 ± 1 kcal/mol
- C[O+]1C(=S)C=CC1[N+](=O)[O-]: Ea = 65 ± 1 kcal/mol, energy change 36 ± 1 kcal/mol
- CO[N+](=O)C1C=CC(=S)O1: Ea = 67 ± 1 kcal/mol, energy change 23 ± 1 kcal/mol
- CSc1cc([N+](=O)O)co1: Ea = 84 ± 1 kcal/mol, energy change 10 ± 1 kcal/mol

CCC(F)S.FC1=C(Cl)CN1
- CC[C@@H](F)S[C@]1(F)[NH2+]C[C-]1Cl: Ea = 28 ± 1 kcal/mol, energy change 19 ± 1 kcal/mol
- CCC(F)SCN/C(F)=C/Cl: Ea = 41 ± 1 kcal/mol, energy change -34 ± 1 kcal/mol

C[C@@H]1[C@@H](Cl)ONC1(C)C
- CC1=CONC1(C)C.Cl: Ea = 43 ± 1 kcal/mol, energy change 18 ± 1 kcal/mol
- C/C=C(/C)NC.O=CCl: Ea = 67 ± 1 kcal/mol, energy change -4 ± 1 kcal/mol
- C[C@@H]1ONC(C)(C)[C@H]1Cl: Ea = 74 ± 1 kcal/mol, energy change 1 ± 1 kcal/mol
- C=C(C)[C@H](C)[C@@H](Cl)ON: Ea = 77 ± 1 kcal/mol, energy change 18 ± 1 kcal/mol
- C/C(=C\Cl)C(C)(C)NO: Ea = 88 ± 1 kcal/mol, energy change 14 ± 1 kcal/mol

CS[C@@H](C)C1=C[C@@H]1[SiH3]
- C/C=C1\CC1[SiH3].C=S: Ea = 36 ± 1 kcal/mol, energy change 11 ± 1 kcal/mol

CN1/C(=N/S)CCC1N
- C/N=C(/CCC=N)NS: Ea = 54 ± 1 kcal/mol, energy change 20 ± 1 kcal/mol
- CN/C(CCC=N)=N/S: Ea = 65 ± 1 kcal/mol, energy change 12 ± 1 kcal/mol
- C/N=C(\N)CC/C=N/S: Ea = 78 ± 1 kcal/mol, energy change 14 ± 1 kcal/mol
- CC/C(=N\S)N(C)C=N: Ea = 103 ± 1 kcal/mol, energy change 11 ± 1 kcal/mol

CC(O)(Br)/C=C/C#N
- Br.CC(=O)/C=C/C#N: Ea = 30 ± 1 kcal/mol, energy change 9 ± 1 kcal/mol
- C/C(O)=C\C(Br)C#N: Ea = 36 ± 2 kcal/mol, energy change 4 ± 1 kcal/mol
- C/C(Br)=C/C(O)C#N: Ea = 76 ± 1 kcal/mol, energy change 9 ± 1 kcal/mol
- C=C(Br)/C=C/C#N.O: Ea = 77 ± 1 kcal/mol, energy change 15 ± 1 kcal/mol
- CC(Br)=C=CC#N.O: Ea = 79 ± 1 kcal/mol, energy change 31 ± 1 kcal/mol
- C=CC#N.CC(=O)Br: Ea = 90 ± 1 kcal/mol, energy change 9 ± 1 kcal/mol
- C.N#C/C=C/C(=O)Br: Ea = 93 ± 1 kcal/mol, energy change 9 ± 1 kcal/mol
- CC(O)(Br)C=C=C=N: Ea = 110 ± 1 kcal/mol, energy change 37 ± 1 kcal/mol